Isomers, calculated energies in kcal/mol (electronic energies, gas phase; best shapes found; ±0.5 kcal/mol)

isomer,energy
NC(Cl)(C=O)C=O,0.0
N[C@@]1(C=O)O[C@@H]1Cl,16.4
NC(=C=O)OCCl,29.9